Easiest reactions found, calculated (electronic energies, gas phase; products apart)

NC1(CS)CCC=CO1
* N=C(CS)CCCC=O, ΔE = 0.20 ± 0.03 eV, barrier 1.60 ± 0.03 eV
* C=C(N)CS.C=CC=O, ΔE = 1.30 ± 0.03 eV, barrier 1.73 ± 0.03 eV
* N=C(CS)CC/C=C\O, ΔE = 0.54 ± 0.03 eV, barrier 2.04 ± 0.03 eV
* N/C(=C/CCC=O)CS, ΔE = 0.31 ± 0.03 eV, barrier 2.74 ± 0.03 eV
* N[C@@]12CC[C@@H](CO1)SC2, ΔE = -0.41 ± 0.03 eV, barrier 2.99 ± 0.09 eV
* C=S.NC1CCC=CO1, ΔE = 1.30 ± 0.03 eV, barrier 3.56 ± 0.03 eV
* CC/C=C\OC(=N)CS, ΔE = 0.54 ± 0.03 eV, barrier 4.43 ± 0.03 eV